Calculated reactions and barriers (gas phase, electronic energies; reactants and products apart; closed-shell steps only; from a machine-learned potential)

CC(C)[CH:3]([NH:2]C([SiH3])=[CH2:1])[OH:4] → CC(C)[CH:3]=[O:4].[SiH3]C([CH3:1])=[NH:2] (fragmentation): broken N2–C3, O4–H5; formed C1–H5; activation energy 36.1 ± 0.6 kcal/mol, ΔE 13.4 ± 0.6 kcal/mol

C=C([SiH3])[NH:1][CH:2](C(C)C)[OH:3] → C=C([SiH3])[NH2:1].CC(C)[CH:2]=[O:3] (fragmentation): broken N1–C2, O3–H4; formed N1–H4; activation energy 43.2 ± 0.7 kcal/mol, ΔE 14.2 ± 0.6 kcal/mol

C=C([SiH3])[NH:1][CH:2](C(C)C)[OH:3] → C=C([SiH3])/[N:1]=[CH:2]/C(C)C.[OH2:3] (loss of water): broken N1–H4, C2–O3; formed O3–H4; activation energy 58.0 ± 0.7 kcal/mol, ΔE 12.9 ± 0.6 kcal/mol

C[CH:4](C)[CH:3](O)[NH:2]C([SiH3])=[CH2:1] → C[C:4](C)=[CH:3]O.[SiH3]C([CH3:1])=[NH:2] (fragmentation): broken N2–C3, C4–H5; formed C1–H5; activation energy 59.2 ± 0.6 kcal/mol, ΔE 20.6 ± 0.6 kcal/mol

C=C([SiH3])N[CH:1]([OH:2])[CH:3](C)C → C=C([SiH3])N[CH:1]=[C:3](C)C.[OH2:2] (loss of water): broken C1–O2, C3–H4; formed O2–H4; activation energy 62.2 ± 0.6 kcal/mol, ΔE 14.4 ± 0.6 kcal/mol

* * *

CCC=[C:1]=[CH2:2].[FH:3] → CC/C=[C:1](/[CH3:2])[F:3] (addition): broken F3–H4; formed C1–F3, C2–H4; activation energy 43.5 ± 0.4 kcal/mol, ΔE -28.5 ± 0.4 kcal/mol

CCC=[C:1]=[CH2:2].[FH:3] → CC/C=[C:1](\[CH3:2])[F:3] (addition): broken F3–H4; formed C1–F3, C2–H4; activation energy 45.7 ± 0.4 kcal/mol, ΔE -27.4 ± 0.4 kcal/mol

C=[C:2]=[CH:1]CC.[FH:3] → C=[CH:2][CH:1](CC)[F:3] (addition): broken F3–H4; formed C1–F3, C2–H4; activation energy 48.1 ± 0.4 kcal/mol, ΔE -24.5 ± 0.4 kcal/mol

C=[C:2]=[CH:1]CC.[FH:3] → C=[C:2]([CH2:1]CC)[F:3] (addition): broken F3–H4; formed C1–H4, C2–F3; activation energy 48.2 ± 0.4 kcal/mol, ΔE -26.7 ± 0.4 kcal/mol

* * *

CO[CH:1]=C=[CH2:2].CO[CH:4]=[CH2:3] → CO[CH:1](C#[CH:2])[CH2:3][CH2:4]OC (addition): broken C2–H5; formed C1–C3, H5–C4; activation energy 35.3 ± 0.4 kcal/mol, ΔE -19.8 ± 0.4 kcal/mol

CO[CH:1]=C=[CH2:2].CO[CH:4]=[CH2:3] → CO[C@H:1](C#[CH:2])[C@H:4](OC)[CH3:3] (addition): broken C2–H5; formed C1–C4, H5–C3; activation energy 37.9 ± 0.4 kcal/mol, ΔE -20.4 ± 0.4 kcal/mol

CO[CH:1]=C=[CH2:2].CO[CH:4]=[CH2:3] → CO[C:1]#C[CH2:2][CH2:3][CH2:4]OC (addition): broken C1–H5; formed C2–C3, H5–C4; activation energy 39.0 ± 0.4 kcal/mol, ΔE -13.8 ± 0.4 kcal/mol

CO[CH:1]=C=[CH2:2].CO[CH:4]=[CH2:3] → CO[C:1]#C[CH2:2][CH:4](OC)[CH3:3] (addition): broken C1–H5; formed C2–C4, H5–C3; activation energy 43.9 ± 0.4 kcal/mol, ΔE -15.9 ± 0.4 kcal/mol

C=C=[CH:1]OC.CO[CH:3]=[CH2:2] → C=C=[C:1](OC)[CH:3](OC)[CH3:2] (addition): broken C1–H4; formed C1–C3, H4–C2; activation energy 72.4 ± 0.4 kcal/mol, ΔE -25.2 ± 0.4 kcal/mol

* * *

Fc1ccc([CH:1]([CH2:2]c2cccc[cH:4]2)[OH:3])cc1 → C1=CC(=[CH2:2])[CH2:4]C=C1.Fc1ccc([CH:1]=[O:3])cc1 (fragmentation): broken C1–C2, O3–H5; formed C4–H5; activation energy 58.6 ± 1.1 kcal/mol, ΔE 43.9 ± 1.1 kcal/mol

Fc1ccc([CH:1]([CH2:2]c2ccccc2)[OH:3])cc1 → Fc1ccc([CH:1]=[O:3])cc1.c1ccc([CH3:2])cc1 (fragmentation): broken C1–C2, O3–H4; formed C2–H4; activation energy 85.7 ± 1.1 kcal/mol, ΔE 11.8 ± 1.1 kcal/mol

* * *

C(=[CH2:3])[OH:4].N#CC=[C:1]=[CH2:2] → N#C/C=[C:1](\[CH3:2])[CH2:3]C=[O:4] (addition): broken O4–H5; formed C1–C3, C2–H5; activation energy 22.3 ± 0.6 kcal/mol, ΔE -48.7 ± 0.6 kcal/mol

C(=[CH2:3])[OH:4].C=[C:2]=[CH:1]C#N → C=[C:2]([CH2:1]C#N)[CH2:3]C=[O:4] (addition): broken O4–H5; formed C1–H5, C2–C3; activation energy 23.4 ± 0.6 kcal/mol, ΔE -45.6 ± 0.6 kcal/mol

C(=[CH2:3])[OH:4].N#CC=[C:1]=[CH2:2] → N#C/C=[CH:1]/[CH2:2][CH2:3]C=[O:4] (addition): broken O4–H5; formed C1–H5, C2–C3; activation energy 29.0 ± 0.6 kcal/mol, ΔE -46.0 ± 0.6 kcal/mol

C(=[CH2:3])[OH:4].C=[C:2]=[CH:1]C#N → C=[CH:2][CH:1](C#N)[CH2:3]C=[O:4] (addition): broken O4–H5; formed C1–C3, C2–H5; activation energy 31.7 ± 0.6 kcal/mol, ΔE -41.2 ± 0.6 kcal/mol

N#C[CH:1]=C=[CH2:2].O[CH:4]=[CH2:3] → N#C[C@H:1](C#[CH:2])[C@@H:4](O)[CH3:3] (addition): broken C2–H5; formed C1–C4, H5–C3; activation energy 36.4 ± 0.6 kcal/mol, ΔE -21.0 ± 0.6 kcal/mol

* * *

CSC([CH2:3][C:2]#[CH:1])=[CH2:4] → CSC1=[CH:3][CH:2]=[CH:1][CH2:4]1 (rearrangement): broken C3–H5; formed C1–C4, C2–H5; activation energy 69.4 ± 0.5 kcal/mol, ΔE -36.9 ± 0.5 kcal/mol

C#C[CH2:1]C(=C)[S:2]C → C#C[CH-:1]C(=C)[SH+:2]C ([1,3] hydrogen shift): broken C1–H3; formed S2–H3; activation energy 73.3 ± 0.5 kcal/mol, ΔE 57.9 ± 0.5 kcal/mol